Isomers, calculated energies in eV (electronic energies, gas phase; best shapes found; machine-learned potential, ±0.02 eV)

| isomer | energy |
|---|---|
| CSC(=O)CC(F)N=N | 0.00 |
| CS[C@@]1(O)C[C@H](F)N=N1 | 0.04 |
| CS[C@@]12C[C@H](F)NN1O2 | 1.39 |

| isomer | energy |
|---|---|
| C[C@H](N)[C@@H](C)S | 0.00 |
| CC(C)C(N)S | 0.01 |
| CC(C)C([NH3+])[S-] | 0.95 |